Computed reactions, easiest found (gas phase, no zero-point energy; relative to separate molecules; ±0.8 kcal/mol)

product, reaction energy, barrier (kcal/mol)

B1C2=C1OC2.CC1CN=C1S
CC1C/[N+](=C2\[BH-]=COC2)C1=S	-96.4	18.2